Easiest reactions found, calculated (gas phase, electronic energies; relative to separate molecules; products apart, ions in contact; closed-shell steps only; machine-learned potential)

{"reactant": "C=C(C)N(N)C(N)O", "reactions_kj_mol": [{"product": "CC(C)=NN.NC=O", "barrier": 139, "reaction_energy": -35, "error": 2}, {"product": "CC(C)=NN.N=CO", "barrier": 164, "reaction_energy": 10, "error": 2}]}

{"reactant": "SC/C=C1/CCCS1", "reactions_kj_mol": [{"product": "C=CC1(S)CCCS1", "barrier": 230, "reaction_energy": 22, "error": 9, "type": "[1,3] shift of a group"}, {"product": "C1CS[C@H]([C@H]2CS2)C1", "barrier": 258, "reaction_energy": -1, "error": 2}, {"product": "C=CC1=CCCS1.S", "barrier": 262, "reaction_energy": 80, "error": 3, "type": "loss of hydrogen sulfide"}, {"product": "C=CCC(=S)CCS", "barrier": 334, "reaction_energy": 84, "error": 2}]}

{"reactant": "CCC1OP1(=[NH2+])[BH2-]C(=O)Cl", "reactions_kj_mol": [{"product": "CCC1OP1(N)=[BH-]C#[O+].Cl", "barrier": 153, "reaction_energy": 111, "error": 3, "type": "loss of hydrogen chloride"}, {"product": "CCC(O)P(N)[BH-](Cl)C#[O+]", "barrier": 301, "reaction_energy": -57, "error": 3}]}

{"reactant": "CNNC(F)(COC)OC", "reactions_kj_mol": [{"product": "CNN/C(=C\\OC)OC.F", "barrier": 147, "reaction_energy": 93, "error": 3, "type": "loss of hydrogen fluoride"}, {"product": "CNNC.COCC(=O)F", "barrier": 260, "reaction_energy": 13, "error": 3}, {"product": "CN/N=C(\\F)COC.CO", "barrier": 265, "reaction_energy": 61, "error": 3, "type": "loss of methanol"}, {"product": "CO.COC1(F)CCNN1", "barrier": 420, "reaction_energy": -21, "error": 9, "type": "loss of methanol"}]}

{"reactant": "O=c1ccos1.S=C1N=C=CO1", "reactions_kj_mol": [{"product": "O=C1S[O+]=CC1c1coc([S-])n1", "barrier": 8, "reaction_energy": -142, "error": 10, "type": "addition"}, {"product": "O=C1C=C=[O+]S1.[S-]c1ncco1", "barrier": 51, "reaction_energy": -21, "error": 9, "type": "hydrogen transfer between molecules"}]}

{"reactant": "CO[C@]1(C)C[C@@H](C)C1=S", "reactions_kj_mol": [{"product": "C=O.CC1=C(S)C(C)C1", "barrier": 189, "reaction_energy": 70, "error": 3, "type": "loss of formaldehyde"}, {"product": "C=C1CC(C)C1=S.CO", "barrier": 283, "reaction_energy": 74, "error": 3, "type": "loss of methanol"}, {"product": "C=C(CC(C)C=S)OC", "barrier": 297, "reaction_energy": -7, "error": 9}, {"product": "C=CCC(C)(C=S)OC", "barrier": 299, "reaction_energy": 21, "error": 9}]}

{"reactant": "[O-]CC(Br)CCl", "reactions_kj_mol": [{"product": "ClCC1CO1.[Br-]", "barrier": 14, "reaction_energy": -95, "error": 2, "type": "loss of bromide"}, {"product": "OC/C=C\\Cl.[Br-]", "barrier": 58, "reaction_energy": -124, "error": 2, "type": "loss of bromide"}, {"product": "O=CCCCl.[Br-]", "barrier": 67, "reaction_energy": -200, "error": 2, "type": "loss of bromide"}, {"product": "C=CBr.C=O.[Cl-]", "barrier": 78, "reaction_energy": -54, "error": 2}, {"product": "C=C(Br)CO.[Cl-]", "barrier": 124, "reaction_energy": -110, "error": 2, "type": "loss of chloride"}, {"product": "OC[C-](Br)CCl", "barrier": 136, "reaction_energy": 60, "error": 2, "type": "[1,3] hydrogen shift"}, {"product": "C=CCOBr.[Cl-]", "barrier": 163, "reaction_energy": 44, "error": 9, "type": "loss of chloride"}]}

{"reactant": "SSC1CCOC1", "reactions_kj_mol": [{"product": "C=C(CCO)SS", "barrier": 340, "reaction_energy": 31, "error": 2}, {"product": "SC1COCCS1", "barrier": 345, "reaction_energy": 12, "error": 2}, {"product": "CC(CC=O)SS", "barrier": 350, "reaction_energy": -15, "error": 9}, {"product": "C=CC(CO)SS", "barrier": 356, "reaction_energy": 35, "error": 2}, {"product": "CCC(C=O)SS", "barrier": 362, "reaction_energy": -10, "error": 9}]}